Lowest calculated barriers found (electronic energies, gas phase; relative to separate molecules; ±0.9 kcal/mol)

Br.O=C1C=C(c2cccs2)C(=O)N1
* O=C1C=C(c2cccs2)C(O)(Br)N1, reaction energy 3.5 kcal/mol   Ea = 18.5 kcal/mol  (addition)
* O=C1CC(c2ccc[s+]2Br)=C([O-])N1, reaction energy 17.4 kcal/mol   Ea = 22.9 kcal/mol  (addition)
* O=C1C=C(C2(Br)CC=CS2)C(=O)N1, reaction energy 7.6 kcal/mol   Ea = 35.9 kcal/mol  (addition)